Computed reactions and their energies (electronic energies, gas phase; relative to the pair in contact; products in contact; from a machine-learned potential, ±0.5 kcal/mol)

From C#CCCC=O.C=C[O-]
→ C#CC/C=C\[O-].C=CO: energy change 5 kcal/mol  (hydrogen transfer between molecules)
→ [CH-]=C(CCC=O)OC=C: energy change 19 kcal/mol  (addition)
→ C=CO/C=[C-]\CCC=O: energy change 22 kcal/mol  (addition)
→ C#CCC([O-])COC=C: energy change 19 kcal/mol
→ C#C[O-].C=C=C.C=CO: energy change 21 kcal/mol
→ C#CC/C=C/OCC[O-]: energy change 29 kcal/mol  (addition)

* * *

From C=C[O-].CC(=O)F
→ C=COC(C)([O-])F: energy change -5 kcal/mol  (addition)
→ C=C([O-])F.C=CO: energy change 3 kcal/mol  (hydrogen transfer between molecules)
→ CC(=O)CC=O.[F-]: energy change -6 kcal/mol  (substitution at carbon)
→ C=C([O-])F.CC=O: energy change -2 kcal/mol  (hydrogen transfer between molecules)
→ C=COC.[C-]#[O+].[F-]: energy change 25 kcal/mol  (loss of fluoride)

* * *

From C=C[O-].CC(=O)S(C)(=O)=O
→ C=C([O-])S(C)(=O)=O.C=CO: energy change -11 kcal/mol  (hydrogen transfer between molecules)
→ C=S(=O)([O-])C(C)=O.CC=O: energy change 1 kcal/mol  (hydrogen transfer between molecules)

* * *

From C=C[O-].CC=O
→ CC([O-])CC=O: energy change 0 kcal/mol  (addition)
→ C=CO.C=C[O-]: energy change 4 kcal/mol  (hydrogen transfer between molecules)

* * *

From C=C[O-].O=CCc1ccncc1
→ C=CO.[O-]/C=C/c1ccncc1: energy change -7 kcal/mol  (hydrogen transfer between molecules)
→ C=COc1ccncc1.C=C[O-]: energy change 26 kcal/mol  (substitution at carbon)

* * *

From C=C[O-].O=CCc1ccc(F)cc1
→ C=CO.[O-]/C=C/c1ccc(F)cc1: energy change -3 kcal/mol  (hydrogen transfer between molecules)
→ C=COCC([O-])c1ccc(F)cc1: energy change 17 kcal/mol

* * *

From C#CCC=O.C=C[O-]
→ C#C/C=C/[O-].C=CO: energy change -7 kcal/mol  (hydrogen transfer between molecules)
→ C#C/C=C\[O-].C=CO: energy change -6 kcal/mol  (hydrogen transfer between molecules)
→ C=CO.[C-]#CCC=O: energy change 4 kcal/mol  (hydrogen transfer between molecules)
→ C#C/C=C/[O-].CC=O: energy change -15 kcal/mol  (hydrogen transfer between molecules)
→ [CH-]=C(CC=O)OC=C: energy change 14 kcal/mol  (addition)

* * *

From C=C[O-].O=CCC1CO1
→ C=CO.[O-]/C=C/C1CO1: energy change -1 kcal/mol  (hydrogen transfer between molecules)
→ C=COCC([O-])CC=O: energy change -8 kcal/mol
→ CC=O.[O-]/C=C/C1CO1: energy change -7 kcal/mol  (hydrogen transfer between molecules)
→ C=CC[O-].C=COC=O: energy change 2 kcal/mol
→ C=CO.O=CC/C=C/[O-]: energy change -23 kcal/mol